[1,3] shift of a group, calculated reaction energy and barrier (electronic energies, gas phase; closed-shell steps only; machine-learned potential)

(reaction energy, barrier; eV)
C(#CC1CC1)ON1CC1 → O=C=C(C1CC1)N1CC1: -2.59 ± 0.03, 0.67 ± 0.09
C=C([C@@H](C)F)[C@](C)(F)Cl → C/C=C(/CF)C(C)(F)Cl: 0.16 ± 0.03, 2.79 ± 0.03
O=C=CC1CC1=O → O=C1C=CCC1=O: -1.86 ± 0.01, 1.74 ± 0.02
C=C=C=C(BC)CC → C=C(BC)C#CCC: -0.39 ± 0.02, 0.53 ± 0.02
C#CC(=O)CN=O → C#CC(=O)ON=C: -0.86 ± 0.02, 2.01 ± 0.02
C=CC(C)(ON(C)C)SC → CSC/C=C(\C)ON(C)C: -0.14 ± 0.03, 1.80 ± 0.04
CON1CC1=C=O → COC(=O)C1=NC1: -2.54 ± 0.02, 1.38 ± 0.02
O=C1NC(=O)N1C(=S)Cl → O=c1nc(Cl)sc(=O)[nH]1: -0.78 ± 0.03, 1.86 ± 0.03
C=C([C@@H](C)F)[C@](C)(F)Cl → C/C(F)=C(\CCl)C(C)F: -0.06 ± 0.03, 2.06 ± 0.03
CC(C)C(C)C#CCCl → C=C=C(Cl)C(C)C(C)C: 0.00 ± 0.03, 2.39 ± 0.03